Calculated reactions (gas phase, electronic energies; reactants and products apart; closed-shell steps only; ±0.03 eV)

reactant: C/[CH:1]=C\[S:2][C:3](C)(N)[NH2:4]
product: C[C:3](N)=[NH:4].C[CH2:1]C=[S:2]
bonds: broken S2-C3, N4-H5; formed C1-H5
barrier: 1.23 eV
reaction energy: 0.42 eV

reactant: C/[CH:1]=C\[S:2][C:3](N)(N)[CH3:4]
product: C[CH2:1]C=[S:2].N[C:3](N)=[CH2:4]
bonds: broken S2-C3, C4-H5; formed C1-H5
barrier: 1.76 eV
reaction energy: 0.83 eV

reactant: N#C/[CH:2]=[CH:1]\c1ccc(Cl)cc1.[O+](=[CH2:3])[O-:4]
product: N#C[C@@H:2]1[C@H:1](c2ccc(Cl)cc2)[O:4]O[CH2:3]1
bonds: formed C1-O4, C2-C3
barrier: -0.07 eV
reaction energy: -2.58 eV

reactant: N#C/C=C\[c:1]1ccc(Cl)c[cH:2]1.[O+](=[CH2:3])[O-:4]
product: N#C/C=C\[C@:1]12C=CC(Cl)=C[C@H:2]1[CH2:3]O[O:4]2
bonds: formed C1-O4, C2-C3
barrier: 0.25 eV
reaction energy: -1.28 eV

reactant: N#C/C=C\c1ccc(Cl)[cH:2][cH:1]1.[O+](=[CH2:3])[O-:4]
product: N#C/C=C\C1=CC=C(Cl)[C@H:2]2[C@@H:1]1[O:4]O[CH2:3]2
bonds: formed C1-O4, C2-C3
barrier: 0.29 eV
reaction energy: -1.49 eV

reactant: Clc1ccc(/C=C\[C:1]#[N:2])[cH:3]c1.[O+](=[CH2:4])[O-:5]
product: Clc1ccc2[c:3](c1)/[C:1](=[N:2]\[CH2:4]O[OH:5])C=C2
bonds: broken C3-H6; formed C1-C3, N2-C4, H6-O5
barrier: 1.06 eV
reaction energy: -2.28 eV

reactant: C[BH:3]C.F/C=C\[C:1]#[N:2]
product: C[B:3](C)/[N:2]=[CH:1]\C=C/F
bonds: broken B3-H4; formed C1-H4, N2-B3
barrier: 0.49 eV
reaction energy: -1.69 eV

reactant: C[BH:3]C.N#C/[CH:2]=[CH:1]\F
product: C[B:3](C)[CH:1](F)[CH2:2]C#N
bonds: broken B3-H4; formed C1-B3, C2-H4
barrier: 0.56 eV
reaction energy: -1.46 eV

reactant: C[BH:4][CH3:3].N#C/[CH:2]=[CH:1]\F
product: C[BH:4][C@H:2](C#N)[C@H:1](F)[CH3:3]
bonds: broken C3-B4; formed C1-C3, C2-B4
barrier: 0.93 eV
reaction energy: -1.20 eV

reactant: C[BH:2][CH3:3].N#C/[CH:1]=C\F
product: C[BH:2]/[C:1](C#N)=C/F.[CH4:3]
bonds: broken C1-H4, B2-C3; formed C1-B2, H4-C3
barrier: 1.35 eV
reaction energy: -0.50 eV

reactant: C[BH:3]C.N#C/C=[CH:1]\[F:2]
product: C[B:3](C)[F:2].N#CC=[CH2:1]
bonds: broken C1-F2, B3-H4; formed C1-H4, F2-B3
barrier: 1.38 eV
reaction energy: -2.48 eV

reactant: C[BH:3]C.F/[CH:1]=C\C#[N:2]
product: C[B:3](C)[N:2]=C=C[CH2:1]F
bonds: broken B3-H4; formed C1-H4, N2-B3
barrier: 1.44 eV
reaction energy: -1.54 eV

reactant: OB(C(c1ccco1)[c:2]1cccc[cH:1]1)[OH:3]
product: OB1[C@@H](c2ccco2)[C@H:2]2C=CC=C[C@@H:1]2[O:3]1
bonds: broken O3-H4; formed C1-O3, C2-H4
barrier: 3.77 eV
reaction energy: 1.47 eV

reactant: C1C[CH:2]([CH2:3][SH:4])C(=[CH2:1])O1
product: C1C[CH:2]=C([CH3:1])O1.[CH2:3]=[S:4]
bonds: broken C2-C3, S4-H5; formed C1-H5
barrier: 1.52 eV
reaction energy: 1.16 eV

reactant: C1CC(C[SH:3])[C:2](=[CH2:1])O1
product: C1C[C@H]2C[S:3][C@@:2]2([CH3:1])O1
bonds: broken S3-H4; formed C1-H4, C2-S3
barrier: 1.52 eV
reaction energy: -0.27 eV

reactant: C=C1OCC[CH:1]1[CH2:2][SH:3]
product: C=C1OCC[CH2:1]1.[CH2:2]=[S:3]
bonds: broken C1-C2, S3-H4; formed C1-H4
barrier: 3.63 eV
reaction energy: 1.23 eV

reactant: C=[C:1]1[O:2]CC[CH:3]1CS
product: C=[C:1]=[C:3](CS)CC[OH:2]
bonds: broken C1-O2, C3-H4; formed O2-H4
barrier: 3.95 eV
reaction energy: 1.17 eV

reactant: C(=C\[C:1]#[N:2])/C1CC1.C(=[O:3])[OH:4]
product: C([O:3][C:1](/C=C/C1CC1)=[NH:2])=[O:4]
bonds: broken O4-H5; formed C1-O3, N2-H5
barrier: 1.06 eV
reaction energy: 0.02 eV

reactant: C(=[O:3])[OH:4].N#C/[CH:2]=[CH:1]/C1CC1
product: N#C[CH:2]([CH2:1]C1CC1)[O:3]C=[O:4]
bonds: broken O4-H5; formed C1-H5, C2-O3
barrier: 2.08 eV
reaction energy: -0.35 eV

reactant: C(/[CH:1]=C/C1CC1)#[N:2].O[CH:4]=[O:3]
product: O[CH:4]([N:2]=C=[C:1]=CC1CC1)[OH:3]
bonds: broken C1-H5; formed N2-C4, H5-O3
barrier: 2.44 eV
reaction energy: 1.70 eV

reactant: C(/C=[CH:1]/C1CC1)#[N:2].O[CH:4]=[O:3]
product: O[C@H:4]1[N:2]=C=C[C@H:1](C2CC2)[O:3]1
bonds: formed C1-O3, N2-C4
barrier: 2.46 eV
reaction energy: 2.13 eV

reactant: C(/C=[CH:1]/C1CC1)#[N:2].O=[CH:3]O
product: O=[C:3](O)[CH:1](C=C=[NH:2])C1CC1
bonds: broken C3-H4; formed C1-C3, N2-H4
barrier: 3.21 eV
reaction energy: 0.07 eV